Loss of water, calculated barrier (electronic energies, gas phase; closed-shell steps only; from a machine-learned potential, ±0.5 kcal/mol)

(barrier; kcal/mol)
OCC(CO)CF | O.O[C@@H]1C[C@H]1CF | 105
C#CCO[C@@H](C)[C@@H](C)CO | C#CCOC(C)C(=C)C.O | 75
COC#CC(C)O | C=CC#COC.O | 69
O=C(Cl)N1NCCC1CO | C=C1CCNN1C(=O)Cl.O | 69
BC[C@@H](OC=O)[C@H](N)O | BCC(C=N)OC=O.O | 59
CC[C@@]1(O)NCN[C@@H]1S | CCC1=NCNC1S.O | 55
CC(C)(C)C(CO)CO | C=C(CO)C(C)(C)C.O | 71
CC(C)(O)OCNCO | C=NCOC(C)(C)O.O | 61
C=C=C(C)C(=N)O | C=C=C(C)C#N.O | 66
C/C=C/[C@@H](C)[C@H](C)O | C=CC(C)/C=C/C.O | 72